Computed reactant, transition state and product (electronic energies, gas phase; ±2 kJ/mol)

C/C=C(\O)C(S)(S)SN → CC[C@]1(O)S[C@@]1(S)SN

18
reactant, positions in Å
C 1.618 -2.202 0.939
C 0.353 -1.600 0.416
C 0.210 -0.296 0.160
O 1.232 0.571 0.401
C -1.055 0.340 -0.356
S -1.770 1.487 0.866
S -2.236 -0.920 -0.927
S -0.806 1.308 -1.891
N 0.310 2.508 -1.385
H 1.473 -2.593 1.948
H 1.933 -3.038 0.314
H 2.419 -1.469 0.969
H -0.492 -2.251 0.257
H 0.992 1.445 0.054
H -1.636 0.667 1.917
H -3.272 -0.076 -0.944
H -0.111 3.426 -1.351
H 1.120 2.514 -1.988

18
transition state, 152 kJ/mol above the reactant
C 1.187 -1.683 1.763
C 0.057 -1.265 0.866
C 0.267 -0.379 -0.187
O 1.423 0.170 -0.390
C -0.977 0.259 -0.801
S -1.666 1.155 0.627
S -2.098 -1.005 -1.522
S -0.676 1.301 -2.248
N 0.547 2.342 -1.564
H 0.801 -1.991 2.732
H 1.741 -2.523 1.342
H 1.886 -0.863 1.912
H -0.783 -1.937 0.743
H 1.289 1.068 -0.834
H -0.712 -0.188 1.281
H -3.194 -0.468 -0.977
H 0.112 3.079 -1.020
H 1.078 2.749 -2.325

18
product, -19 kJ/mol relative to the reactant
C 0.904 -2.097 0.856
C -0.080 -1.062 1.389
C -0.062 0.197 0.565
O 1.165 0.795 0.620
C -0.879 0.330 -0.678
S -1.572 1.291 0.694
S -1.774 -1.100 -1.295
S -0.278 1.163 -2.153
N 0.581 2.495 -1.489
H 0.887 -2.989 1.480
H 0.647 -2.396 -0.161
H 1.916 -1.700 0.847
H -1.093 -1.458 1.404
H 1.130 1.587 0.051
H 0.182 -0.777 2.408
H -2.884 -0.419 -1.607
H 0.039 3.347 -1.536
H 1.451 2.611 -1.994

Bond lengths, start to saddle to product (Å; atoms in order): S6–H15 1.34, 1.77, 3.21; C2–H15 3.37, 1.39, 1.09; C3–S6 2.76, 2.60, 1.87


OCC(F)OC=S → F[C@@H]1CO[C@@H](S)O1

12
reactant, positions in Å
O 1.390 -0.607 -0.923
C 0.412 -1.292 -0.181
C -0.693 -0.377 0.299
F -1.491 -1.072 1.152
O -0.163 0.688 1.066
C -0.019 1.887 0.507
S -0.258 2.337 -1.032
H 0.963 -0.116 -1.630
H -0.049 -2.106 -0.746
H 0.907 -1.712 0.692
H -1.303 0.031 -0.505
H 0.307 2.586 1.269

12
transition state, 152 kJ/mol above the reactant
O 1.149 0.076 -0.458
C 0.308 -1.063 -0.177
C -0.944 -0.471 0.470
F -1.409 -1.292 1.439
O -0.465 0.689 1.094
C 0.410 1.312 0.236
S -0.158 2.065 -1.264
H 0.777 0.629 -1.409
H 0.112 -1.590 -1.103
H 0.817 -1.699 0.541
H -1.753 -0.249 -0.221
H 1.158 1.838 0.817

12
product, -25 kJ/mol relative to the reactant
O 1.129 -0.186 -0.086
C 0.086 -1.148 -0.192
C -0.945 -0.589 0.764
F -0.694 -1.029 2.042
O -0.752 0.785 0.704
C 0.486 1.033 0.063
S 0.065 1.843 -1.524
H 1.337 1.966 -1.917
H -0.309 -1.184 -1.209
H 0.473 -2.113 0.116
H -1.982 -0.820 0.541
H 1.108 1.686 0.667

Changing bonds at start, saddle and product (Å; atoms numbered as listed): O1–H8 0.96, 1.16, 2.83; O1–C6 3.20, 1.60, 1.39; S7–H8 2.80, 1.72, 1.34